Calculated relative energies of isomers, kJ/mol (electronic energies, gas phase; best shapes found; machine-learned potential, ±2 kJ/mol)

[O-]/C(=C/[SiH2]O)CS  0
[O-]/C(=C/O[SiH3])CS  142
[O-]/C(=C\S)C(O)[SiH3]  195